[1,4] hydrogen shift, calculated barrier and reaction energy (electronic energies, gas phase; closed-shell steps only; from a machine-learned potential, ±3 kJ/mol)

(barrier, reaction energy; kJ/mol)
OC#CB(CF)N=C=CO → [O-]C=C=[NH+]B(C#CO)CF: 214, 66
C[C@@H]1NC(=O)[C@]1(S)Br → C[C@@H]1[NH2+]C(=O)[C@]1([S-])Br: 167, 130
CN1COC(=C=S)C1 → C[N+]1=CO/C(=C/[S-])C1: 285, 11
C=N/C(=C\C(C)F)CF → C=[NH+][C-](/C=C(/C)F)CF: 221, 91
CO/N=C1/COCC1C → C[OH+][N-]C1=C(C)COC1: 277, 269
NC/C(F)=C/SN → N=S=CC(F)CN: 339, 77